Calculated relative energies of isomers, eV (electronic energies, gas phase; best shapes found; from a machine-learned potential, ±0.03 eV)

isomer,energy
C=C1PNCC1C,0.00
C=C(C)/C(C)=P\N,0.08
C=C(C)C(=C)PN,0.34
CC(C)=C1CP1N,0.49
CC1=C(PN)CC1,0.61

isomer,energy
CCC(CN)SC[SiH2]NS,0.00
CC[C@@H](CN)S[C@H]([SiH3])NS,1.20
CC[C@@H](CN)S[C@H]([SiH2-])[NH2+]S,3.30

isomer,energy
CC1=CC(C)=[N+]([S-])NC1,0.00
CC1=C=C(C)N(S)NC1,2.06
CC1=C=C(C)N([S-])[NH2+]C1,2.90

isomer,energy
NCC[C@@]1(S)C[C@@H]1C(O)=S,0.00
C=C(C(=S)CCN)C(O)S,0.32
NCCC1(S)C/C1=C(\O)S,1.06